Calculated start, saddle point and product (gas phase, electronic energies; from a machine-learned potential, ±3 kJ/mol)

NC1=C(Cl)N=C(NO)C1 → NC1=CC(NO)N=C1Cl ([1,5] hydrogen shift)

Start (Å)
N 1.16 -0.77 2.27
C 0.73 -0.36 1.01
C 1.39 0.33 0.06
Cl 3.03 0.78 0.10
N 0.58 0.71 -1.04
C -0.59 0.25 -0.77
N -1.63 0.34 -1.67
O -1.33 1.18 -2.76
C -0.70 -0.48 0.55
H 2.16 -0.68 2.37
H 0.87 -1.70 2.51
H -2.50 0.65 -1.26
H -0.42 1.47 -2.57
H -1.02 -1.51 0.40
H -1.39 0.01 1.24

Saddle point (Å), 152 kJ/mol above the start
N 1.14 -0.65 2.40
C 0.63 -0.24 1.17
C 1.31 0.44 0.16
Cl 2.99 0.80 0.24
N 0.59 0.73 -0.92
C -0.64 0.22 -0.67
N -1.78 0.49 -1.45
O -1.41 0.53 -2.82
C -0.67 -0.41 0.66
H 2.15 -0.68 2.40
H 0.76 -1.53 2.72
H -2.12 1.42 -1.22
H -0.55 0.97 -2.84
H -0.52 -1.05 -0.51
H -1.55 -0.81 1.13

Product (Å), +6 kJ/mol from the start
N 1.00 -0.31 2.45
C 0.53 -0.29 1.16
C 1.31 0.29 0.04
Cl 2.89 0.91 0.31
N 0.73 0.31 -1.09
C -0.59 -0.33 -0.85
N -1.67 0.52 -1.27
O -1.50 0.84 -2.65
C -0.65 -0.64 0.61
H 2.00 -0.29 2.54
H 0.55 -0.96 3.07
H -1.60 1.40 -0.76
H -0.57 1.10 -2.74
H -0.61 -1.23 -1.47
H -1.50 -1.10 1.10

Changing bonds at start, saddle and product (Å; atoms numbered as listed): C9–H14 1.09, 1.35, 2.17; C6–H14 2.15, 1.29, 1.09


CCN[C@](C)(S)[C@H](C)Cl → CC[NH2+][C@](C)([S-])[C@H](C)Cl ([1,3] hydrogen shift)

Start (Å)
C 0.56 2.58 -1.10
C 0.22 1.11 -1.09
N -0.54 0.81 0.11
C -0.85 -0.56 0.48
C -1.10 -1.41 -0.76
S -2.38 -0.52 1.52
C 0.25 -1.15 1.40
C 1.63 -1.25 0.78
Cl -0.23 -2.78 2.00
H 1.09 2.85 -2.01
H -0.35 3.18 -1.04
H 1.20 2.84 -0.26
H -0.39 0.87 -1.96
H 1.14 0.52 -1.19
H -0.20 1.32 0.91
H -1.40 -2.41 -0.47
H -0.21 -1.47 -1.39
H -1.90 -0.96 -1.34
H -2.92 0.47 0.81
H 0.28 -0.53 2.29
H 1.62 -1.88 -0.11
H 2.00 -0.26 0.52
H 2.31 -1.69 1.50

Saddle point (Å), 111 kJ/mol above the start
C 0.21 2.66 -1.12
C -0.02 1.16 -1.12
N -0.57 0.74 0.18
C -0.83 -0.73 0.50
C -0.94 -1.55 -0.77
S -2.44 -0.47 1.32
C 0.27 -1.21 1.45
C 1.68 -1.19 0.89
Cl -0.09 -2.88 2.00
H 0.58 2.98 -2.09
H -0.71 3.19 -0.90
H 0.96 2.94 -0.37
H -0.75 0.88 -1.88
H 0.91 0.62 -1.33
H -0.02 1.14 0.94
H -1.22 -2.57 -0.49
H -0.00 -1.60 -1.33
H -1.73 -1.15 -1.40
H -1.78 0.86 0.56
H 0.20 -0.60 2.35
H 1.77 -1.85 0.03
H 1.95 -0.18 0.58
H 2.39 -1.51 1.65

Product (Å), +79 kJ/mol from the start
C 0.38 2.56 -1.17
C 0.08 1.07 -1.11
N -0.62 0.74 0.15
C -0.96 -0.75 0.58
C -1.11 -1.56 -0.69
S -2.46 -0.54 1.51
C 0.23 -1.20 1.46
C 1.63 -1.05 0.88
Cl 0.01 -2.91 1.90
H 0.85 2.80 -2.12
H -0.53 3.14 -1.08
H 1.06 2.85 -0.37
H -0.57 0.77 -1.93
H 0.99 0.48 -1.17
H -0.17 1.17 0.96
H -1.44 -2.55 -0.41
H -0.19 -1.65 -1.27
H -1.90 -1.12 -1.31
H -1.58 1.11 0.17
H 0.15 -0.65 2.40
H 1.73 -1.58 -0.07
H 1.89 0.00 0.73
H 2.36 -1.46 1.57

Bond lengths, start to saddle to product (Å; atoms in order): S6–H19 1.34, 1.67, 2.30; N3–H19 2.50, 1.28, 1.03